Partners for N#Cc1ccccc1: lowest computed barriers found (electronic energies, gas phase; relative to separate molecules; ±4 kJ/mol)

| partner | products | barrier (kJ/mol) | reaction energy (kJ/mol) |
|---|---|---|---|
| ozone | N#CC1=CC=C[C@H]2OOO[C@@H]12 | 59 | -86 |
| 1-methoxybutadiene | CO[C@H]1C=CC[C@@H]2C=CC(C#N)=C[C@@H]21 | 150 | -18 |
| furan | N#C[C@@]12C=C[C@@H](C=C1)[C@H]1OC=C[C@H]12 | 164 | 70 |
| acetic acid | C=C(O)OC(=N)c1ccccc1 | 193 | 79 |
| methanethiol | CSC(=N)c1ccccc1 | 203 | -44 |